Lowest calculated barriers found (electronic energies, gas phase; products apart)

C=C(CSC)N(CC)CC

| product | reaction energy (kcal/mol) | barrier (kcal/mol) | kind |
|---|---|---|---|
| C=C(C)N(CC)CC.C=S | 25.5 ± 0.7 | 40.5 ± 0.7 |  |
| C=C.CC/N=C(\C)CSC | 14.6 ± 0.7 | 58.2 ± 0.7 | loss of ethylene |
| C=C.CC/N=C(/C)CSC | 17.1 ± 0.7 | 60.5 ± 0.7 | loss of ethylene |
| C=C(C)N(CC)C(C)SC | 0.4 ± 0.7 | 95.8 ± 2.1 |  |